Calculated barriers (gas phase, no zero-point energy; machine-learned potential)

{
 "reactant": "CO[C@@H]1C=CCC[C@@H]1C(N)=O",
 "reactions_ev": [
  {
   "product": "CO[C@@H]1C=CCC[C@@H]1C(=N)O",
   "barrier": 2.09,
   "error": 0.03,
   "type": "[1,3] hydrogen shift"
  },
  {
   "product": "CO[C@@H]1[C@H]2C=CC[C@@H]1[C@]2(N)O",
   "barrier": 2.61,
   "error": 0.03
  },
  {
   "product": "COC1C=CCC/C1=C(/N)O",
   "barrier": 2.94,
   "error": 0.03,
   "type": "[1,3] hydrogen shift"
  },
  {
   "product": "CO[C@@H]1C[C@H]2CC[C@@H]1C(=N)O2",
   "barrier": 3.26,
   "error": 0.03
  },
  {
   "product": "C=C/C=C(/OC)C(C)C(N)=O",
   "barrier": 4.44,
   "error": 0.09
  }
 ]
}

{
 "reactant": "C[C@@]1(O)CCC(=N)[C@H]1Cl",
 "reactions_ev": [
  {
   "product": "CC(=O)CC/C(N)=C\\Cl",
   "barrier": 2.16,
   "error": 0.03
  },
  {
   "product": "C=C1CCC(=N)C1Cl.O",
   "barrier": 3.07,
   "error": 0.03,
   "type": "loss of water"
  },
  {
   "product": "CC1(O)CCC(N)=C1Cl",
   "barrier": 3.13,
   "error": 0.03,
   "type": "[1,3] hydrogen shift"
  },
  {
   "product": "CCC(=N)C(Cl)C(C)=O",
   "barrier": 3.77,
   "error": 0.03
  },
  {
   "product": "CC(=O)CCC(=N)CCl",
   "barrier": 3.91,
   "error": 0.03
  },
  {
   "product": "C.N=C1CCC(=O)C1Cl",
   "barrier": 4.06,
   "error": 0.03,
   "type": "loss of methane"
  },
  {
   "product": "CC[C@@]1(C)OC(=N)[C@H]1Cl",
   "barrier": 4.2,
   "error": 0.03
  }
 ]
}